Computed reactant, transition state and product (electronic energies, gas phase; machine-learned potential, ±0.8 kcal/mol)

C=C[O-].c1csc(C2CS2)c1 → C=COCC([S-])c1cccs1

Start (Å)
C -1.89 -0.54 -0.46
S -1.76 -1.57 -1.96
C -0.66 -0.30 -1.23
C 0.65 -0.73 -0.69
C 1.22 -1.98 -0.76
C 2.48 -2.05 -0.11
C 2.84 -0.85 0.43
S 1.66 0.37 0.17
H -2.64 0.23 -0.47
H -1.78 -1.08 0.47
H -0.65 0.64 -1.77
H 0.74 -2.80 -1.27
H 3.09 -2.94 -0.05
H 3.74 -0.61 0.98
C -1.39 2.00 1.74
C -1.07 2.65 0.57
O -0.29 2.29 -0.37
H -2.07 2.46 2.44
H -0.93 1.05 2.00
H -1.59 3.63 0.44

Saddle point (Å), 9.2 kcal/mol above the start
C -1.69 0.11 -0.73
S -1.72 -1.68 -1.99
C -0.59 -0.31 -1.57
C 0.69 -0.68 -0.89
C 1.40 -1.84 -1.03
C 2.61 -1.84 -0.30
C 2.79 -0.68 0.40
S 1.50 0.42 0.17
H -2.50 0.67 -1.15
H -1.80 -0.32 0.26
H -0.42 0.36 -2.41
H 1.03 -2.65 -1.64
H 3.31 -2.67 -0.27
H 3.61 -0.43 1.06
C -1.52 1.51 2.28
C -1.33 2.26 1.17
O -0.98 1.89 -0.03
H -1.83 1.99 3.20
H -1.36 0.44 2.29
H -1.50 3.34 1.29

Product (Å), -14.4 kcal/mol from the start
C -1.40 0.19 -0.23
S -1.30 -1.77 -2.08
C -0.50 -0.31 -1.35
C 0.91 -0.58 -0.85
C 1.63 -1.74 -0.98
C 2.95 -1.65 -0.46
C 3.23 -0.41 0.05
S 1.88 0.64 -0.08
H -2.41 0.32 -0.62
H -1.41 -0.53 0.59
H -0.43 0.49 -2.10
H 1.18 -2.60 -1.44
H 3.66 -2.46 -0.46
H 4.14 -0.07 0.51
C -2.64 1.47 1.95
C -1.57 1.97 1.31
O -0.92 1.47 0.26
H -3.03 2.01 2.79
H -3.12 0.55 1.66
H -1.12 2.90 1.64

Changing bonds at start, saddle and product (Å; atoms numbered as listed): C1–S2 1.83, 2.19, 2.69; C1–O17 3.24, 2.04, 1.45